Calculated barriers (gas phase, electronic energies)

CN(O)/C(SCN)=C1\CO1
* C=C(O)/C(SCN)=[N+](/C)[O-], activation energy 112 ± 9 kJ/mol
* C/N=C(/SCN)C(=O)CO, activation energy 133 ± 3 kJ/mol
* C=N.CN(O)C(=S)C1CO1, activation energy 153 ± 3 kJ/mol
* C=N/C(SCN)=C1\CO1.O, activation energy 223 ± 9 kJ/mol  (loss of water)

---

C[C@@H]1C(=N)C[C@H]1N=O
* C=CC(=N)C/C=N/O, activation energy 178 ± 2 kJ/mol
* C=C([NH-])C(C)C=[N+]=O, activation energy 193 ± 9 kJ/mol  (ring opening)
* CC1C(=N)C/C1=N/O, activation energy 265 ± 2 kJ/mol  ([1,3] hydrogen shift)
* CCC(CC#N)N=O, activation energy 348 ± 2 kJ/mol

---

C/[O+]=C(/O)CBr
* C[OH+]C(=O)CBr, activation energy 199 ± 2 kJ/mol  ([1,3] hydrogen shift)

---

O[C@@]12N[C@]1(S)CC2=S
* OC1=C([S-])CC(S)=[NH+]1, activation energy 47 ± 9 kJ/mol  (ring opening)
* NC1(O)C(=S)CC1=S, activation energy 147 ± 2 kJ/mol
* NC1(S)CC(=S)C1=O, activation energy 181 ± 2 kJ/mol